Computed barriers for different R in [R][SiH2]Cl with nitrone (electronic energies, gas phase; relative to separate molecules; lowest routes found; machine-learned potential, ±0.03 eV)

R = propargyl: C#CC[SiH2]Cl.C=[N+](C)[O-] → C#CC[SiH2]ON(C)CCl

barrier, reaction energy (eV)
- dihydroxyboryl  0.35  -0.46
- allyl  0.87  -0.64
- 2-hydroxyethyl  0.80  -0.62
- H  0.81  -0.53
- ethyl  0.46  -0.61
- methylthio  0.62  -0.59
- propargyl  0.36  -0.64